Computed reactions, easiest found (gas phase, electronic energies; products apart; closed-shell steps only; ±0.6 kcal/mol)

Start: CC1=CN=C(C)C(C)(Br)C1

| product | barrier (kcal/mol) | reaction energy (kcal/mol) |
|---|---|---|
| CC1=C(C)N=CC(C)(Br)C1 | 25 | 3 |
| CC1=C[C@@](C)(Br)[C@@H](C)N=C1 | 44 | 3 |
| C[C@@H]1C=N[C@@]2(C)C[C@@]2(Br)C1 | 63 | 16 |
| C=C1NC=C(C)CC1(C)Br | 67 | 5 |
| C=C1C=N[C@@H](C)[C@](C)(Br)C1 | 68 | 4 |
| C=C1N=C[C@@H](C)C[C@@]1(C)Br | 68 | 7 |

---

Start: N=C/C=C/C(F)(F)F

| product | barrier (kcal/mol) | reaction energy (kcal/mol) |
|---|---|---|
| NC=C=CC(F)(F)F | 69 | 17 |
| F.N=CC=C=C(F)F | 86 | 48 |
| C=CC(F)(F)F.[C-]#[NH+] | 93 | 27 |
| F.N=C=CC=C(F)F | 98 | 34 |

---

Start: CC#C/N=C\C=C/CCl

| product | barrier (kcal/mol) | reaction energy (kcal/mol) |
|---|---|---|
| CC=C=N/C=C\C=C\Cl | 30 | -10 |
| CC1=C=NC=CC1CCl | 38 | 4 |
| CC=C=NC=C=CCCl | 56 | 9 |

---

Start: CC(C)/C=C/C=N/Br

| product | barrier (kcal/mol) | reaction energy (kcal/mol) |
|---|---|---|
| CC(C)C1C=CN1Br | 40 | 21 |
| CC(C)C=C=CNBr | 71 | 25 |

---

Start: CO/C=C/C=N

| product | barrier (kcal/mol) | reaction energy (kcal/mol) |
|---|---|---|
| COC1C=CN1 | 48 | 24 |
| C#CC=N.CO | 82 | 38 |
| N/C=C/C1CO1 | 107 | 9 |

---

Start: C=CCCN(O)CC

| product | barrier (kcal/mol) | reaction energy (kcal/mol) |
|---|---|---|
| CCN1CCC(C)O1 | 54 | -13 |
| C=CCCN(C)CO | 88 | -24 |

---

Start: COC(=C=CN)PC

| product | barrier (kcal/mol) | reaction energy (kcal/mol) |
|---|---|---|
| CO/C(=C/C=N)PC | 45 | -18 |
| CO.CPC#CC=N | 49 | 14 |
| C=O.CPC#CCN | 51 | 13 |
| CO.CP=C=C=CN | 60 | 16 |

---

Start: CO[C@@H]1CC(N)=C(O)[C@H]1C

| product | barrier (kcal/mol) | reaction energy (kcal/mol) |
|---|---|---|
| CO[C@@H]1C=C([NH3+])[C-](O)[C@H]1C | 88 | 73 |
| CCC(CC(N)=C=O)OC | 96 | 21 |
| CO[C@H](C)[C@H](C)C(O)=C=N | 106 | 29 |